Easiest computed reactions found for COCC(=O)O, by partner (gas phase, no zero-point energy; reactants and products apart; closed-shell steps only; ±0.6 kcal/mol)

| partner | products | barrier (kcal/mol) | reaction energy (kcal/mol) |
|---|---|---|---|
| N,N-dimethylvinylamine | COCC(=O)OC(C)N(C)C | 11.4 | -15.7 |
| methylborane | CBO.COCC=O | 12.9 | -29.4 |
| hydrogen cyanide | COCC(=O)OC=N | 24.6 | -2.1 |
| hydrogen sulfide | COCC(O)(O)S | 39.5 | 3.9 |
| phenol | COCC(=O)Oc1ccccc1.O | 45.1 | 2.8 |
| trimethylamine | COCC(O)(O)CN(C)C | 82.2 | -4.8 |